Lowest calculated barriers found (electronic energies, gas phase; products apart; closed-shell steps only)

reactant: CCCOC(F)(CCC)NS
product: CCC/C(F)=N/S.CCCO
barrier: 58.9 ± 0.8 kcal/mol
reaction energy: 14.5 ± 0.8 kcal/mol

reactant: CCCOC(F)(CCC)NS
product: CCCC(=O)F.CCCNS
barrier: 65.5 ± 0.8 kcal/mol
reaction energy: 0.6 ± 0.8 kcal/mol

reactant: CCCOC(F)(CCC)NS
product: CCC.CCCO/C(F)=N\S
barrier: 101.3 ± 0.8 kcal/mol
reaction energy: 18.5 ± 0.8 kcal/mol

reactant: CCCOC(F)(CCC)NS
product: CCC.CCCO/C(F)=N/S
barrier: 102.7 ± 0.8 kcal/mol
reaction energy: 15.5 ± 0.8 kcal/mol

---

reactant: CC1=C(C)CC(C)OC1
product: C=C(C)C(=C)C.CC=O
barrier: 53.2 ± 0.4 kcal/mol
reaction energy: 24.7 ± 0.4 kcal/mol

reactant: CC1=C(C)CC(C)OC1
product: C/C=C/C(C)=C(/C)CO
barrier: 74.7 ± 0.4 kcal/mol
reaction energy: 14.2 ± 0.4 kcal/mol

reactant: CC1=C(C)CC(C)OC1
product: C=CC/C(C)=C(/C)CO
barrier: 78.3 ± 0.4 kcal/mol
reaction energy: 19.6 ± 0.4 kcal/mol